Calculated reactions, lowest barriers found (electronic energies, gas phase; relative to the pair in contact; products in contact; ±0.8 kcal/mol)

CC(=O)[O-].FC(F)CN=C=S
→ CC(=O)O/C([S-])=N\CC(F)F: Ea = 10 kcal/mol   ΔE 5 kcal/mol
→ C=C(F)F.CC(=O)O.N#C[S-]: Ea = 55 kcal/mol   ΔE -6 kcal/mol
→ CC(=O)OC(F)CN=C=S.[F-]: Ea = 68 kcal/mol   ΔE 8 kcal/mol
→ CC(=O)OCN=C=S.F[CH-]F: Ea = 79 kcal/mol   ΔE 71 kcal/mol